Lowest calculated barriers found (gas phase, no zero-point energy; products apart; closed-shell steps only)

reaction, barrier, reaction energy (eV)
OCCCO/C=C/c1ccccc1 >> C=CO/C=C/c1ccccc1.CO  3.92 ± 0.02  +1.12 ± 0.02
C#CCCO/C=C/S(C)=O >> C#CC=C.CS(=O)CC=O  2.16 ± 0.03  +0.35 ± 0.03
C#CCCO/C=C/S(C)=O >> C#CCCOCC=S(=C)=O  3.22 ± 0.03  +2.10 ± 0.03
COc1ccc(/C=C/OCCO)cc1 >> C=CO.COc1ccc(CC=O)cc1  2.25 ± 0.03  +0.31 ± 0.02
CO/C=C/P(C)C >> CC(C=O)P(C)C  3.23 ± 0.02  -0.71 ± 0.02
CO/C=C/P(C)C >> C=COC.C=PC  3.97 ± 0.02  +1.43 ± 0.02
CC/C=C/OCC1CC1 >> C=C1CC1.CCCC=O  2.47 ± 0.02  +0.79 ± 0.02
CC/C=C/OCC1CC1 >> CC/C=C/O/C=C/CC  3.29 ± 0.09  -0.31 ± 0.02
CC(=O)O/C=C/OCC1CC1 >> C=C(C)CO/C=C/OC(C)=O  3.08 ± 0.09  -0.34 ± 0.02